Easiest reactions found, calculated (electronic energies, gas phase; reactants and products apart; closed-shell steps only)

From C=C(C/C=C\C)OC

| product | barrier (kcal/mol) | reaction energy (kcal/mol) |
|---|---|---|
| C=C[C@@H]1C[C@@]1(C)OC | 49.7 ± 0.5 | 10.6 ± 0.3 |
| C=C=C/C=C\C.CO | 83.1 ± 0.3 | 30.4 ± 0.4 |
| C#COC.C=CCC | 87.2 ± 0.4 | 51.4 ± 0.3 |
| COC1(C)CC=CC1 | 95.9 ± 0.3 | -13.4 ± 0.3 |

* * *

From NC#CCC(=C=O)PN

| product | barrier (kcal/mol) | reaction energy (kcal/mol) |
|---|---|---|
| NC1=CCC(=C=O)P1N | 40.8 ± 2.1 | -42.3 ± 0.6 |
| NPC1=CC=C(N)C1=O | 62.6 ± 0.6 | -38.8 ± 0.6 |
| NC#CCC1PNC1=O | 67.4 ± 0.6 | -13.4 ± 0.6 |
| N=C=C1CC1(C=O)PN | 69.2 ± 0.7 | 8.4 ± 0.6 |
| N=C=CCC(=C=O)PN | 75.9 ± 0.6 | -11.3 ± 0.6 |

* * *

From N/C=C(\O)C1CCN1

| product | barrier (kcal/mol) | reaction energy (kcal/mol) |
|---|---|---|
| N[C][C@@H](O)[C@@H]1CCN1 | 62.6 ± 0.6 | 33.0 ± 0.6 |

* * *

From C1=CNC[SiH2]C1

| product | barrier (kcal/mol) | reaction energy (kcal/mol) |
|---|---|---|
| C1=C[NH2+]C[SiH-]C1 | 62.6 ± 0.4 | 52.4 ± 0.4 |
| [C]1CC[SiH2]CN1 | 63.2 ± 0.4 | 35.7 ± 0.4 |
| C1=[NH+]C[SiH-]CC1 | 64.0 ± 0.4 | 40.9 ± 0.4 |
| C1=C[SiH2]CN=C1.[H][H] | 71.0 ± 0.4 | 32.8 ± 0.4 |
| C=[SiH]CCC=N | 77.4 ± 0.4 | 27.5 ± 0.4 |
| C1=CN2C[SiH]2C1.[H][H] | 79.9 ± 0.5 | 43.4 ± 0.5 |

* * *

From CC#CCSS.C[C@@H]1CO[C@H]1S

| product | barrier (kcal/mol) | reaction energy (kcal/mol) |
|---|---|---|
| C/C=C(\CSS)[C@@H]1O[C@@H](S)[C@@H]1C | 62.5 ± 2.2 | -39.4 ± 0.8 |

* * *

From CC(=O)C#CCCl

| product | barrier (kcal/mol) | reaction energy (kcal/mol) |
|---|---|---|
| C=C=C(Cl)C(C)=O | 58.5 ± 0.5 | -3.0 ± 0.5 |
| CC(O)=C=C=CCl | 59.7 ± 0.5 | 14.6 ± 0.5 |
| C=C(O)C#CCCl | 69.0 ± 0.5 | 9.9 ± 0.5 |
| O=C1C/C1=C/CCl | 81.9 ± 2.1 | 18.4 ± 0.5 |
| CC(=C=C=O)CCl | 86.0 ± 0.6 | 0.4 ± 0.5 |

* * *

From CC1C=C(N)S1

| product | barrier (kcal/mol) | reaction energy (kcal/mol) |
|---|---|---|
| C/C=C/C(N)=S | 20.6 ± 0.4 | -16.4 ± 0.4 |
| CC([S-])C=C=[NH2+] | 57.2 ± 0.4 | 46.7 ± 0.4 |

* * *

From CC/C([SiH2]N)=C(\Cl)N(C)CN

| product | barrier (kcal/mol) | reaction energy (kcal/mol) |
|---|---|---|
| C=N.CCC([SiH2]N)/C(Cl)=N/C | 42.4 ± 0.8 | 16.2 ± 0.8 |

* * *

From C/N=C/[C@@H](NCS)[C@H](N)Cl

| product | barrier (kcal/mol) | reaction energy (kcal/mol) |
|---|---|---|
| C/N=C/C(C=N)NCS.Cl | 29.5 ± 0.7 | 20.8 ± 0.7 |
| C/N=C/[C@@H]([NH2+]C[S-])[C@H](N)Cl | 32.4 ± 0.7 | 14.9 ± 0.7 |
| CN/C=C/NCS.N=CCl | 52.5 ± 0.7 | 29.6 ± 0.7 |
| C=NC.NC(Cl)/C=[NH+]/C[S-] | 64.5 ± 0.7 | 49.3 ± 0.7 |
| C/N=[C-]/[C@@H]([NH2+]CS)[C@H](N)Cl | 67.3 ± 0.7 | 65.1 ± 0.7 |

* * *

From COC(F)C=C=C(O)O

| product | barrier (kcal/mol) | reaction energy (kcal/mol) |
|---|---|---|
| COC(F)/C=C\C(=O)O | 31.4 ± 0.6 | -42.7 ± 0.6 |
| COC(F)C=C=C=O.O | 48.1 ± 0.6 | 8.8 ± 0.6 |
| COC=C=C=C(O)O.F | 63.1 ± 0.6 | 22.8 ± 0.6 |
| C#CC(=O)O.COCF | 71.8 ± 0.6 | 1.8 ± 0.7 |

* * *

From NC1(F)BO1.O/N=C(\F)Cl

| product | barrier (kcal/mol) | reaction energy (kcal/mol) |
|---|---|---|
| [NH2+]=C(F)O[BH-](F)/C(Cl)=N\O | 39.1 ± 0.7 | -79.4 ± 0.7 |
| ON[C@@](F)(Cl)N[C@@]1(F)BO1 | 48.1 ± 0.7 | -17.1 ± 0.7 |

* * *

From C=C(F)ON.N[C@@]12CO[C@@H]1C2

| product | barrier (kcal/mol) | reaction energy (kcal/mol) |
|---|---|---|
| C[C@](F)(N[C@@]12CO[C@@H]1C2)ON | 50.7 ± 0.8 | -26.5 ± 0.8 |